Calculated reactions, lowest barriers found (gas phase, no zero-point energy; products apart)

C[C@]1(N)[C@H](C#CCl)OP1Cl
  CC(=[NH2+])C(C#CCl)P([O-])Cl   energy change -0.65 ± 0.03 eV; Ea = 1.64 ± 0.03 eV
  C/C(N)=C/C#CCl.O=PCl   energy change -0.16 ± 0.03 eV; Ea = 1.75 ± 0.09 eV  (retro-[2+2] cycloaddition)
  C=C(N)P(Cl)OC=C=CCl   energy change +0.09 ± 0.03 eV; Ea = 2.05 ± 0.03 eV
  C/C(N)=C\C#CCl.O=PCl   energy change -0.07 ± 0.03 eV; Ea = 2.20 ± 0.09 eV  (retro-[2+2] cycloaddition)
  CC1(N)C([C]Cl)=COP1Cl   energy change +0.73 ± 0.09 eV; Ea = 2.36 ± 0.03 eV  ([1,2] shift of a group)

CCN(OC)C(N)=C=O
  C=O.CC/N=C(/N)C=O   energy change -1.66 ± 0.03 eV; Ea = 0.87 ± 0.03 eV  (loss of formaldehyde)
  CC/N=C(\N)C(=O)OC   energy change -3.25 ± 0.03 eV; Ea = 1.23 ± 0.03 eV  ([1,3] shift of a group)
  CC/N=C(/N)C(=O)OC   energy change -3.11 ± 0.03 eV; Ea = 1.49 ± 0.03 eV  ([1,3] shift of a group)
  CON1CCC([O-])C1=[NH2+]   energy change +0.05 ± 0.03 eV; Ea = 2.10 ± 0.03 eV